Calculated reactions, lowest barriers found (gas phase, no zero-point energy; ±0.5 kcal/mol)

**C#CC(/C(C)=C/C)=C(\C)OC**
- C#C/C(C(C)=O)=C(\C)C(C)C: Ea = 50.2 kcal/mol; reaction energy -24.4 kcal/mol